Lowest calculated barriers found (gas phase, electronic energies; reactants and products apart; closed-shell steps only; ±0.8 kcal/mol)

NO/C(Cl)=C/O.[SiH3]C/C=C/S
→ NO[C@@](Cl)(CO)[C@H](C=S)C[SiH3]: barrier 28 kcal/mol, ΔE = -26 kcal/mol  (addition)
→ NO[C@@](Cl)(CO)[C@@H](C=S)C[SiH3]: barrier 30 kcal/mol, ΔE = -27 kcal/mol  (addition)
→ NO[C@@H](Cl)[C@H](O)[C@H](C=S)C[SiH3]: barrier 31 kcal/mol, ΔE = -28 kcal/mol  (addition)
→ NO[C@@](Cl)(C=O)[C@@H](S)CC[SiH3]: barrier 32 kcal/mol, ΔE = -30 kcal/mol  (addition)

---

FCc1ccc(CF)cc1
→ C=C1C=CC(F)(CF)C=C1: barrier 89 kcal/mol, ΔE = +23 kcal/mol  ([1,5] shift of a group)

---

C1=NOC12CP2.OC1C=CC1
→ O[C@@H]1C=C[C@H]1N1C[C@]2(CP2)O1: barrier 44 kcal/mol, ΔE = -13 kcal/mol  (addition)

---

C=C=CNNC.O=C=C1C=NO1
→ C=C(/C=[NH+]/NC)/C([O-])=C1/C=NO1: barrier -4 kcal/mol, ΔE = -33 kcal/mol  (addition)
→ C=C(/C=N/NC)/C(O)=C1/C=NO1: barrier -1 kcal/mol, ΔE = -62 kcal/mol  (addition)
→ C=C/C=[NH+]/C([O-])=C1/C=NO1.C=N: barrier 37 kcal/mol, ΔE = -45 kcal/mol

---

CNC(C=O)ON
→ CN/C=C/O.N=O: barrier 46 kcal/mol, ΔE = +37 kcal/mol
→ CN/C(=C/O)ON: barrier 51 kcal/mol, ΔE = +7 kcal/mol
→ CNC(=O)C=O.N: barrier 59 kcal/mol, ΔE = -52 kcal/mol  (loss of ammonia)

---

CCC#CNC
→ C/C=C\[C]NC: barrier 66 kcal/mol, ΔE = +10 kcal/mol  ([1,2] hydrogen shift)
→ CC=C=CNC: barrier 88 kcal/mol, ΔE = -3 kcal/mol  ([1,3] hydrogen shift)